Computed reactions and their energies (electronic energies, gas phase; relative to separate molecules; products apart, ions in contact; closed-shell steps only; machine-learned potential)

CC(/C=C1\SCOC[CH:2]1[Cl:3])=[S:1] → C/C(=C\C1=[CH:2]COCS1)[S:1][Cl:3] ([1,5] shift of a group): broken C2–Cl3; formed S1–Cl3; reaction energy +21 ± 3 kJ/mol

CC(=[S:1])/[CH:2]=C1\SCOCC1Cl → CC([SH:1])=[C:2]=C1SCOCC1Cl ([1,3] hydrogen shift): broken C2–H3; formed S1–H3; reaction energy +61 ± 3 kJ/mol

ClC1COCS/C1=C\C([CH3:1])=[S:2] → ClC1COCS/C1=C\C(=[CH2:1])[SH:2] ([1,3] hydrogen shift): broken C1–H3; formed S2–H3; reaction energy +20 ± 3 kJ/mol

CC(/C=C1\SCOC[CH:2]1Cl)=[S:1] → C/C(=C\C1=[C:2](Cl)COCS1)[SH:1] ([1,5] hydrogen shift): broken C2–H3; formed S1–H3; reaction energy +3 ± 3 kJ/mol

CC(=S)/C=C1\SC[O:1][CH2:2][CH:3]1Cl → CC(=S)/C=C(\SC[OH:1])[C:3](Cl)=[CH2:2] (rearrangement): broken O1–C2, C3–H4; formed O1–H4; reaction energy +42 ± 3 kJ/mol

CC(/C=[C:2]1\SCO[CH2:3]C1Cl)=[S:1] → C/C(=C\[C@@:2]12SCO[C@@H:3]1[C@H]2Cl)[SH:1] (rearrangement): broken C3–H4; formed S1–H4, C2–C3; reaction energy +69 ± 3 kJ/mol

PC1=[CH:1]CO1.S=[C:2]1CCS1 → PC1=[O+]C[C@@H:1]1[C@:2]1([S-])CCS1 (addition): formed C1–C2; reaction energy +85 ± 3 kJ/mol

C1C[C:4](=[S:3])S1.P[C:1]1=C[CH2:2]O1 → P[C@@:1]1([C@:4]2([SH:3])CCS2)C=[CH:2]O1 (addition): broken C2–H5; formed C1–C4, H5–S3; reaction energy -53 ± 3 kJ/mol

C1C[C:4](=[S:3])S1.P[C:1]1=C[CH2:2]O1 → P[C@:1]1([S:3][C@H:4]2CCS2)C=[CH:2]O1 (addition): broken C2–H5; formed C1–S3, H5–C4; reaction energy -40 ± 3 kJ/mol

O[C:1]1=C(F)[CH:2]1CCl → O[C:1]/C(F)=[CH:2]\CCl (ring opening): broken C1–C2; reaction energy +4 ± 2 kJ/mol

OC1=[C:1](F)[CH:2]1CCl → O/C([C:1]F)=[CH:2]/CCl (ring opening): broken C1–C2; reaction energy +42 ± 2 kJ/mol

O[C:1]1=C(F)[CH:2]1CCl → O[C:1]/C(F)=[CH:2]/CCl (ring opening): broken C1–C2; reaction energy +4 ± 2 kJ/mol

FC1=[C:2]([OH:1])[CH:3]1CCl → F/C([CH:2]=[O:1])=[CH:3]/CCl (rearrangement): broken O1–H4, C2–C3; formed C2–H4; reaction energy -192 ± 2 kJ/mol

FC1=C([OH:1])[CH:2]1CCl → FC1=[C:2](CCl)C1=[O:1].[H:3][H:4] (loss of hydrogen): broken O1–H3, C2–H4; formed H3–H4; reaction energy +57 ± 2 kJ/mol

C=[N:4][C:2]#[N:3].COCN1SN1[CH3:1] → C=[NH:4].COCN1SN1[CH2:1][N+:3]#[C-:2] (exchange): broken C1–H5, C2–N4; formed C1–N3, H5–N4; reaction energy +69 ± 3 kJ/mol

COCN1N(C)[S:1]1.N#[C:3][N:4]=[CH2:2] → COCN1[N+](C)=[S:1]1([CH:2]=[NH:4])=[C:3]=[N-] (two become one): broken C2–H5, C3–N4; formed S1–C2, S1–C3, N4–H5; reaction energy +114 ± 3 kJ/mol

C=[N:4]CONC.CC[C:1](C)([OH:2])[Br:3] → C=[NH+:4]CONC.CC[C:1](C)=[O:2].[Br-:3] (loss of bromide): broken C1–Br3, O2–H5; formed H5–N4; reaction energy -28 ± 4 kJ/mol

C=[N:5]CONC.C[CH2:1][C:2](C)([OH:3])[Br:4] → C/[CH:1]=[C:2](\C)[OH:3].C=[NH+:5]CONC.[Br-:4] (loss of bromide): broken C1–H6, C2–Br4, O3–H7; formed O3–H6, H7–N5; reaction energy +13 ± 4 kJ/mol

C1=CN(C([CH3:1])=[O:2])C([CH:3]=[NH:4])O1 → C1=CN2C(=[CH2:1])[O:2][C@@H:3]([NH2:4])[C@H]2O1 (rearrangement): broken C1–H5; formed O2–C3, N4–H5; reaction energy +59 ± 3 kJ/mol

CC(=O)N1C(C=[NH:3])O[CH:2]=[CH:1]1 → CC(=O)N1[C@@H]2C=[N:3][C@H:1]1[CH2:2]O2 (rearrangement): broken N3–H4; formed C1–N3, C2–H4; reaction energy -8 ± 3 kJ/mol

CC(=O)N1C(C=N)O[CH:2]=[CH:1]1 → CC(=O)N1C(C=N)O[C:2][CH2:1]1 ([1,2] hydrogen shift): broken C2–H3; formed C1–H3; reaction energy +168 ± 3 kJ/mol

CC(=O)N1C=[CH:1]O[CH:2]1C=N → CC(=O)[N+]1=[C:2](C=N)O[CH2:1][CH-]1 (hydrogen shift): broken C2–H3; formed C1–H3; reaction energy +161 ± 9 kJ/mol

N=CC1O[CH:4]=C[N:3]1[C:2](=O)[CH3:1] → N=CC1O[CH2:4]C=[N:3]1.O=[C:2]=[CH2:1] (loss of ketene): broken C1–H5, C2–N3; formed C4–H5; reaction energy +134 ± 3 kJ/mol

CC[C@H](C)[O:1][C@:2](C)(CS)[NH2:3] → CCC(C)[OH:1].C[C:2](CS)=[NH:3] (fragmentation): broken O1–C2, N3–H4; formed O1–H4; reaction energy +54 ± 3 kJ/mol

CC[C@H](C)O[C@@:1](CS)([CH3:2])[NH2:3] → CCC(C)O[C:1](CS)=[NH:3].[CH4:2] (loss of methane): broken C1–C2, N3–H4; formed C2–H4; reaction energy +21 ± 3 kJ/mol

C/C=C\[C:2](Cl)=[CH2:1].C[C:3](=C=[S:4])CF → C/C=C\[C@:2]1(Cl)[CH2:1][C@:3](C)(CF)[C][S:4]1 ([3+2] cycloaddition): formed C1–C3, C2–S4; reaction energy 0 ± 4 kJ/mol

C/C=C\[C:2](Cl)=[CH2:1].FCC([CH3:3])=[C:4]=S → C/C=C\[C:2](Cl)([CH3:1])[C:4](=S)C(CF)=[CH2:3] (addition): broken C3–H5; formed C1–H5, C2–C4; reaction energy -94 ± 4 kJ/mol